Addition: 15 computed examples (gas phase, no zero-point energy; relative to separate molecules; closed-shell steps only)

(barrier, reaction energy; kJ/mol)
N=NC1SN1O.[O-]C1=CC[NH+]=C1 → [O-]C1=CNC[C@@H]1/[NH+]=N/[C@@H]1SN1O: 22 ± 4, -54 ± 9
C=C/C(Br)=N/O.C=C=NCCN → C=C(CC/C(Br)=N/O)/N=C/CN: 125 ± 4, -137 ± 4
C/C=C(/Cl)CS.NN1CCC1 → C[C@@H](C1CN(N)C1)[C@H](Cl)CS: 383 ± 3, -107 ± 3
C=C(S)ONC.CC[Si](C)(N)Br → CNO[C@@H](S)C[C@@H](C)[Si@@](C)(N)Br: 372 ± 4, -94 ± 4
CC1=C(Cl)PN1.O=CC1(F)CC1 → CC1(OCC2(F)CC2)NP=C1Cl: 119 ± 4, -48 ± 4
ClC1=NN[SiH2]1.N#C/N=N\S → N=C=NN(S)[SiH]1NN=C1Cl: 229 ± 3, -157 ± 3
CCC(=O)CS.CNCSS → CCC(O)(CS)CNCSS: 335 ± 3, -53 ± 3
C=C1NOC1=N.N=C=C1CC1 → C=C1NOC1(N)C(=N)C1=CC1: 186 ± 3, -50 ± 3
FC1(Br)C=CC1.O=NC(=O)Cl → O=N[C@@](O)(Cl)[C@@H]1C=C[C@@]1(F)Br: 130 ± 3, -75 ± 3
C#CC(=O)C=C.NSC1=NC1Cl → C=CC(=O)C(=C)C1(SN)N=C1Cl: 151 ± 4, -147 ± 4
CC=C(C)C.CSSCS → CSSCSC(C)C(C)C: 196 ± 3, -91 ± 3
C=C1CSC1N.O=C1NCN1 → C=C1CSC1NC1(O)NCN1: 215 ± 3, 21 ± 3
C=C1CCC1=S.CC1CPC1=S → C[C@@H]1CP=C1SC[C@@H]1CCC1=S: 55 ± 4, -113 ± 4
C#CC(=O)NS.S[C@@H](Br)[C@@H]1CO1 → O=C(/C=C/S[C@@H](Br)[C@@H]1CO1)NS: 195 ± 4, -179 ± 4
C=CC(F)(F)F.CC1(O)O[SiH2]1 → C[C@@H]([Si@@H]1O[C@@]1(C)O)C(F)(F)F: 119 ± 3, -148 ± 3